Calculated reactions, lowest barriers found (gas phase, electronic energies; ±0.6 kcal/mol)

reaction, reaction energy, barrier (kcal/mol)
CC1NC(O)=C(C#N)O1>>CC1NC(=O)C(=C=N)O1  +2.8  39.3
CC1NC(O)=C(C#N)O1>>C/C=[O+]\[C-](C#N)C(=N)O  +37.4  42.1